Loss of chloride: 6 computed examples (gas phase, electronic energies; relative to separate molecules; closed-shell steps only; ±3 kJ/mol)

barrier in kJ/mol
CC(Cl)(Cl)C(N)CS → C[C@@]1(Cl)[NH2+][C@@H]1CS.[Cl-]: 213
N#CCC(C=[N+]([O-])[O-])CCl → C=C([CH-][N+](=O)O)CC#N.[Cl-]: 137
C=C(CCl)C(N)CS → C=C1C[NH2+]C1CS.[Cl-]: 246
CNN(C)C=O.O=C[C@@H]1N[C@H]1Cl → CN[NH+](C)C=O.O=CC1C=N1.[Cl-]: 180
N=C/C(O)=C/O.OC1(Cl)NCO1 → O=C1NCO1.[Cl-].[NH2+]=C/C(O)=C/O: -3
COP(=O)(OC)OCCCl → CO[P+]1(OC)OCCO1.[Cl-]: 298